Isomers, calculated energies in kcal/mol (gas phase, electronic energies; best shapes found; ±0.7 kcal/mol)

isomer,energy
CC(C)(C)/C(S)=C/C=C/O,0.0
CC(C)(C)C(=S)/C=C\CO,3.6
CC(C)(C)[C@]1(S)C=C[C@H]1O,12.3